[R]C(=O)CC(=O)CC#N ([1,3] hydrogen shift): calculated barriers against R (gas phase, no zero-point energy; closed-shell steps only; lowest routes found; ±0.8 kcal/mol)

R = trimethylsilyl: C[Si](C)(C)C(=O)CC(=O)CC#N → C[Si](C)(C)C(=O)/C=C(/O)CC#N

barrier, reaction energy (kcal/mol)
- methoxymethyl  61.3  +6.1
- H  61.6  +4.8
- chloromethyl  61.7  +6.0
- 2-furyl  62.1  +5.9
- propargyl  63.1  +5.6
- trimethylsilyl  63.2  +7.5